Calculated reaction energies (electronic energies, gas phase; relative to separate molecules; products apart, ions in contact; machine-learned potential)

Start: CC#CCC(C)C(C)=O
* C=C=C(C)O/C(C)=C\C, reaction energy +94 ± 2 kJ/mol
* C=C=CC.C=CC(C)=O, reaction energy +115 ± 2 kJ/mol
* C=C(O)C(C)CC#CC, reaction energy +48 ± 2 kJ/mol
* C=C1O/C(=C/C)CC1C, reaction energy -48 ± 2 kJ/mol
* CC#CC/C(C)=C(/C)O, reaction energy +45 ± 2 kJ/mol
* CC1=C=C[C@H](C)[C@]1(C)O, reaction energy +185 ± 2 kJ/mol
* CC1=C=C[C@H](C)[C@@]1(C)O, reaction energy +189 ± 8 kJ/mol

---

Start: CN1C=C1N.O/C=N\[SiH3]
* C/N=C(\N)C[SiH2]/N=C\O, reaction energy -444 ± 3 kJ/mol
* CN1C=C1NC(O)N[SiH3], reaction energy -52 ± 3 kJ/mol

---

Start: B1CC1.NC(O)CO
* OCC(O)[NH2+][BH-]1CC1, reaction energy -167 ± 2 kJ/mol

---

Start: C/C=C1\OCO[C@H](C)[C@H]1CO
* C=O.CCC1=CC(C)OCO1, reaction energy +65 ± 2 kJ/mol
* CC[C@]12OCO[C@H](C)[C@H]1CO2, reaction energy 0 ± 2 kJ/mol
* C=C1/C(=C/C)OCOC1C.O, reaction energy +43 ± 2 kJ/mol
* C=CC(CO)/C(=C/C)OCO, reaction energy +74 ± 2 kJ/mol
* C/C=C(OCO)/C(=C/C)CO, reaction energy +54 ± 2 kJ/mol
* CC=C=C(CO)C(C)OCO, reaction energy +100 ± 2 kJ/mol
* C/C=C/[C@H](CO)[C@@H](C)OC=O, reaction energy -53 ± 2 kJ/mol
* C/C=C1/CC(C)OCO1.C=O, reaction energy +72 ± 2 kJ/mol

---

Start: COC(N)(F)NC#CO
* CO/C(N)=N/C#CO.F, reaction energy +5 ± 3 kJ/mol
* COC(=N)NC#CO.F, reaction energy +23 ± 3 kJ/mol
* COC(=N)F.N=C=CO, reaction energy +5 ± 3 kJ/mol
* CO.N/C(F)=N\C#CO, reaction energy +54 ± 3 kJ/mol
* CO.N=C(F)NC#CO, reaction energy +72 ± 3 kJ/mol
* COC(N)(F)[NH+]=C=C[O-], reaction energy -14 ± 3 kJ/mol
* COC(=N)F.NC#CO, reaction energy +63 ± 3 kJ/mol

---

Start: C/C=C/SNC.O=C1OC[SiH2]1
* C/C=C/SN(C)[SiH2]COC=O, reaction energy -168 ± 3 kJ/mol
* C=C[C@H](SNC)[C@]1(O)OC[SiH2]1, reaction energy +10 ± 3 kJ/mol

---

Start: C[C@H](O)[C@](N)(F)CN
* CC(O)C(=N)CN.F, reaction energy +77 ± 2 kJ/mol
* CC=O.NCC(N)F, reaction energy +78 ± 2 kJ/mol

---

Start: C=COC(S)(C=O)CCl
* CC=O.O=CC(=S)CCl, reaction energy 0 ± 3 kJ/mol
* C=CO[C@]1(CCl)S[C@@H]1O, reaction energy -7 ± 3 kJ/mol
* C=CO.O=CC(=S)CCl, reaction energy +39 ± 3 kJ/mol
* CC=O.O=C/C(S)=C\Cl, reaction energy -7 ± 3 kJ/mol
* C=COC(=S)CCl.[C-]#[O+].[H][H], reaction energy +79 ± 3 kJ/mol
* CC=O.O=C=C(S)CCl, reaction energy -2 ± 3 kJ/mol
* C=CS.O=CC(=O)CCl, reaction energy +24 ± 3 kJ/mol
* C=COC(=S)CCl.C=O, reaction energy +57 ± 3 kJ/mol

---

Start: CCN(CN)OCN
* C=N.CCN(O)CN, reaction energy +64 ± 2 kJ/mol
* C=[NH2+].CCN([O-])CN, reaction energy +202 ± 9 kJ/mol
* C/C=N/CN.NCO, reaction energy -92 ± 2 kJ/mol
* C/C=N\CN.NCO, reaction energy -84 ± 2 kJ/mol
* CC/N=C\N.NCO, reaction energy -125 ± 2 kJ/mol
* CN(CN)COCN, reaction energy -98 ± 2 kJ/mol

---

Start: C=C(C)C1=C(C(O)Cl)C1
* C=C(C)C1=C(C=O)C1.Cl, reaction energy +36 ± 3 kJ/mol
* C/C(CCl)=C1\C\C1=C\O, reaction energy -13 ± 3 kJ/mol
* C=C(C)C1=CC/1=C/O.Cl, reaction energy +110 ± 3 kJ/mol
* CC(C)=C1C/C1=C(/O)Cl, reaction energy -18 ± 3 kJ/mol

---

Start: OC(=C=CC[SiH3])N/N=C\S
* OC(/C=C/C[SiH3])=N\N=C/S, reaction energy -168 ± 3 kJ/mol
* O.[SiH3]CC=C=C=N/N=C\S, reaction energy +66 ± 3 kJ/mol

---

Start: C=C(OCO)C(C)C
* C=O.CC(=O)C(C)C, reaction energy +17 ± 1 kJ/mol
* C=C(O)C(C)C.C=O, reaction energy +64 ± 1 kJ/mol
* C=C=C(C)C.OCO, reaction energy +121 ± 1 kJ/mol